Loss of hydrogen fluoride, calculated (gas phase, no zero-point energy; reactants and products apart; closed-shell steps only; machine-learned potential, ±0.6 kcal/mol)

barrier, reaction energy in kcal/mol
NC/C(=C\CF)CC(=O)F>>C=C/C(=C/N)CC(=O)F.F  58.7  0.4
CN[C@](C)(N)[C@@](C)(O)F>>CNC(C)(N)C(C)=O.F  44.5  13.7
C=CC[C@](N)(O)[C@H](C)F>>C=CCC(N)(O)C=C.F  56.6  18.0
CO[C@]1(F)C[C@H]1SC>>COC1=CC1SC.F  67.7  39.0
CC(=O)[C@]1(CO)C[C@@H]1F>>CC(=O)C1(CO)C=C1.F  82.6  36.8
COC(=O)OCF>>F.O=C1OCCO1  95.4  0.0
NCC(F)C#CS>>F.N/C=C/C#CS  62.5  2.8
C=C[C@H](C)[C@@](C)(N)F>>C=CC(C)C(=C)N.F  40.9  19.7
C=C[C@H](C)[C@@](C)(N)F>>C=C/C(C)=C(\C)N.F  44.1  14.9
NC/C(=C\CF)CC(=O)F>>F.NC/C(C=C=O)=C\CF  62.5  27.0
N=C1N[C@]2(F)C[C@@H]2[C@@H]1CO>>F.N=C1N=C2C[C@@H]2[C@@H]1CO  74.3  53.8
C=C1N2CC12N.N=C1CC1(N)F>>CC1=NCC1=N.F.N=C1CC1=N  22.8  -11.6
BOCC(/C=C/F)CC>>BOCC(C#C)CC.F  76.1  23.8
C[C@H](BO)[C@@]1(F)CO1>>C/C(BO)=C1\CO1.F  60.5  20.3
C[C@@H](F)/C=C(/CCO)[C@H](C)S>>C/C=C\C(CCO)=C(\C)S.F  68.5  10.8
CC(N)=C=C(F)OC=O>>CC(=N)C#COC=O.F  34.8  19.9
N[C@H]1CO[C@@](F)(S)O1>>F.NC1COC(=S)O1  32.4  1.3